Computed reactions, easiest found (gas phase, no zero-point energy; reactants and products apart; closed-shell steps only)

Reactant: C/N=C(/C)C=N.O=CCC(F)=S
Product: C=C(C=N)N(C)C(O)CC(F)=S
Barrier: 1.05 ± 0.04 eV
Reaction energy: -0.60 ± 0.04 eV

Reactant: C/N=C(/C)C=N.O=CCC(F)=S
Product: CC(=C=N)N(C)C(F)(S)CC=O
Barrier: 1.48 ± 0.04 eV
Reaction energy: -0.09 ± 0.04 eV

Reactant: C/N=C(/C)C=N.O=CCC(F)=S
Product: C/N=C(/C)CNS/C(F)=C\C=O
Barrier: 1.50 ± 0.04 eV
Reaction energy: -0.25 ± 0.04 eV

Reactant: COC(=O)C1CO1.[N-]=[N+]=N
Product: CO/C([O-])=C\OCN=[N+]=N
Barrier: 2.57 ± 0.09 eV
Reaction energy: +1.95 ± 0.09 eV

Reactant: COC(=O)C1CO1.[N-]=[N+]=N
Product: CO/C([O-])=C/OCN=[N+]=N
Barrier: 2.72 ± 0.09 eV
Reaction energy: +1.76 ± 0.09 eV

Reactant: O=C[C@H]1O[C@H]1c1ccc(Cl)cc1
Product: O=CO/C=C/c1ccc(Cl)cc1
Barrier: 2.25 ± 0.09 eV
Reaction energy: -1.03 ± 0.04 eV

Reactant: O=C[C@H]1O[C@H]1c1ccc(Cl)cc1
Product: O=CCC(=O)c1ccc(Cl)cc1
Barrier: 2.62 ± 0.09 eV
Reaction energy: -1.17 ± 0.04 eV

Reactant: O=C[C@H]1O[C@H]1c1ccc(Cl)cc1
Product: O=C=CC(O)c1ccc(Cl)cc1
Barrier: 3.41 ± 0.04 eV
Reaction energy: -0.51 ± 0.04 eV

Reactant: O=C[C@H]1O[C@H]1c1ccc(Cl)cc1
Product: O=C1[C@@H]2C=C(Cl)CC=C2[C@@H]2O[C@H]12
Barrier: 3.91 ± 0.04 eV
Reaction energy: +0.72 ± 0.04 eV

Reactant: CNN(C)/C(N)=C/[SiH2]F
Product: C/N=C(/N)C[SiH2]F.C=N
Barrier: 1.99 ± 0.03 eV
Reaction energy: -0.23 ± 0.03 eV

Reactant: CNN(C)/C(N)=C/[SiH2]F
Product: CN[NH+](C)/C([NH-])=C/[SiH2]F
Barrier: 2.07 ± 0.03 eV
Reaction energy: +1.23 ± 0.03 eV

Reactant: CNN(C)/C(N)=C/[SiH2]F
Product: CNN(C)C(=N)C[SiH2]F
Barrier: 2.10 ± 0.03 eV
Reaction energy: -0.13 ± 0.03 eV

Reactant: CNN(C)/C(N)=C/[SiH2]F
Product: C=N/C(N)=C/[SiH2]F.CN
Barrier: 3.08 ± 0.03 eV
Reaction energy: -0.01 ± 0.03 eV